Lowest calculated barriers found (electronic energies, gas phase; reactants and products apart; closed-shell steps only; from a machine-learned potential)

{"reactant": "C=C(F)NN.CCN/N=C\\O", "reactions_kcal_mol": [{"product": "CC/N=N/[C@H](O)[C@](C)(F)NN", "barrier": 32.9, "reaction_energy": -23.8, "error": 0.8, "type": "addition"}]}

{"reactant": "C/C=C/N=C=C1CC1=N", "reactions_kcal_mol": [{"product": "CC1C=NC#CC(=N)C1", "barrier": 42.1, "reaction_energy": -11.3, "error": 2.1, "type": "[1,5] shift of a group"}, {"product": "C/C=C/N=C=C(C)C#N", "barrier": 73.1, "reaction_energy": -45.3, "error": 0.7}]}

{"reactant": "C=C(N)PF.CSC1(C)NN1", "reactions_kcal_mol": [{"product": "CS[C@]1(C)NN1C[C@H](N)PF", "barrier": 48.1, "reaction_energy": -11.4, "error": 0.8, "type": "addition"}, {"product": "CCC(N)(PF)SC1(C)NN1", "barrier": 81.5, "reaction_energy": -16.2, "error": 2.1}]}

{"reactant": "CN(C)N(C)CC#CN", "reactions_kcal_mol": [{"product": "CN(C)[NH+](C)CC#C[NH-]", "barrier": 47.6, "reaction_energy": 34.9, "error": 0.6, "type": "[1,5] hydrogen shift"}, {"product": "C=NCC#CN.CNC", "barrier": 67.6, "reaction_energy": -3.8, "error": 0.6, "type": "loss of dimethylamine"}, {"product": "CN(C)N(C)CC=C=N", "barrier": 74.8, "reaction_energy": -12.6, "error": 0.6}]}

{"reactant": "CNC[C@](NC)(SN)[C@@H](N)Cl", "reactions_kcal_mol": [{"product": "CNCC(C=N)(NC)SN.Cl", "barrier": 29.1, "reaction_energy": 19.2, "error": 0.8, "type": "loss of hydrogen chloride"}, {"product": "CNC[C@](N)(NC)[C@@H](Cl)SN", "barrier": 88.3, "reaction_energy": 3.0, "error": 0.8}]}

{"reactant": "C=CC(O)=C=C(C)F", "reactions_kcal_mol": [{"product": "C=CC(=O)C#CC.F", "barrier": 30.9, "reaction_energy": 2.1, "error": 0.6, "type": "loss of hydrogen fluoride"}, {"product": "C=CC(=O)/C=C(\\C)F", "barrier": 42.0, "reaction_energy": -25.7, "error": 0.6, "type": "[1,3] hydrogen shift"}, {"product": "C=C(F)C1=C(O)C1C", "barrier": 54.2, "reaction_energy": 18.2, "error": 0.7}, {"product": "C/C(F)=C1\\C(=O)C1C", "barrier": 59.4, "reaction_energy": 5.1, "error": 0.6}, {"product": "C=C=C=C(O)C=C.F", "barrier": 62.3, "reaction_energy": 18.7, "error": 0.6, "type": "loss of hydrogen fluoride"}, {"product": "C=C/C(O)=C\\C(=C)F", "barrier": 65.9, "reaction_energy": -15.2, "error": 0.6, "type": "[1,3] hydrogen shift"}, {"product": "CC/C=C(/O)C#CF", "barrier": 85.5, "reaction_energy": 20.3, "error": 0.6, "type": "[1,5] shift of a group"}]}